Easiest calculated reactions found for CC(=O)CC1=CCC1, by partner (gas phase, no zero-point energy; reactants and products apart; ±0.6 kcal/mol)

barrier and reaction energy in kcal/mol
hydrogen bromide → Br.C/C(O)=C/C1=CCC1   16   +4
hydrogen fluoride → CC(O)(F)CC1=CCC1   31   -12
formic acid → CC(=O)CC1(OC=O)CCC1   32   -20
hydrogen chloride → CC(=O)CC1(Cl)CCC1   33   -23
hydrogen cyanide → CC(=O)CC1=CCC1C=N   37   -11
phosphine → CC(=O)CC1(P)CCC1   44   -26